Addition, calculated (gas phase, electronic energies; relative to separate molecules)

reaction energy, barrier in kJ/mol
O=C=CC(F)(F)F.O=[N+]([O-])O>>O=[N+]([O-])O/C(O)=C/C(F)(F)F  -21 ± 3  66 ± 3
C=P.O=C=CCO>>O=C(/C=C/O)CP  -157 ± 2  117 ± 2
C=CC=C=O.F>>C/C=C\C(=O)F  -128 ± 2  117 ± 2
CN(C)/C=C/c1ccncc1.CS>>CSC(Cc1ccncc1)N(C)C  -65 ± 4  125 ± 4
COc1ccc(C=C=O)cc1.Cl>>COc1ccc(/C=C(/O)Cl)cc1  -35 ± 4  157 ± 4
Cl.O=C=Cc1ccc(Cl)cc1>>O/C(Cl)=C\c1ccc(Cl)cc1  -43 ± 3  168 ± 3
CCO.C[Si](C)(C)C=C=O>>CCOC(=O)C[Si](C)(C)C  -144 ± 3  170 ± 3
CN(C)/C=C\Cl.Cl>>CN(C)CC(Cl)Cl  -58 ± 2  190 ± 2
C=C/C=C/N(C)C.C=CC(=C)C>>C=C=C[C@H]([C@H](C)C(=C)C)N(C)C  8 ± 4  207 ± 4
CNC.O=C=Cc1cccs1>>CN(C)C1CC=C(C=C=O)S1  -27 ± 3  226 ± 3